Isomers by computed energy, kcal/mol (gas phase, electronic energies; best shapes found)

| isomer | energy |
|---|---|
| CCSC1=NCC1=O | 0.0 |
| CCC/N=C1\SC1=O | 3.1 ± 0.6 |
| C=NC(=C=O)SCC | 3.6 ± 0.6 |
| C/C=[S+]\C(=C=O)[N-]C | 51.8 ± 2.1 |

| isomer | energy |
|---|---|
| C/C(S)=N\C(C)(F)OC=O | 0.0 |
| CC(=S)N1OCOC1(C)F | 40.9 ± 0.7 |
| C=C(S)N1OCOC1(C)F | 55.0 ± 0.7 |
| C=C([S-])[NH+]1OCOC1(C)F | 76.9 ± 0.7 |

| isomer | energy |
|---|---|
| CC1=CC/C(=N/O)C1(F)Cl | 0.0 |
| CC1=CC/C(=[NH+]/[O-])C1(F)Cl | 12.2 ± 0.7 |
| CC1=CC[C@@H](N=O)[C@]1(F)Cl | 14.6 ± 0.7 |

| isomer | energy |
|---|---|
| C[C@H]1CSC[C@H](C)C1[C@H]1CN1 | 0.0 |
| CC/C(=C\C=N)C(C)CSC | 1.8 ± 0.8 |
| C/C=C(/C=N/C)C(C)CSC | 4.4 ± 0.8 |
| C/C=C(\[C@@H](C)CSC)[C@H]1CN1 | 19.2 ± 0.8 |
| C=[NH+][CH-]/C(=C/C)C(C)CSC | 37.7 ± 0.8 |

| isomer | energy |
|---|---|
| C/C=C(\C[SiH](C)O)C(=O)CO | 0.0 |
| C[C@@H](O)C1=C(CO)O[Si@@H](C)C1 | 11.0 ± 0.8 |
| C[C@H]1[OH+][Si@](C)([O-])C/C1=C/CO | 14.7 ± 0.8 |
| C[C@@H](O)[C@@H]1C[Si@H](C)O[C@]12CO2 | 22.1 ± 0.8 |
| C[C@H]1O[C@]12C[Si@H](C)O[C@@H]2CO | 23.7 ± 0.8 |

| isomer | energy |
|---|---|
| O=C(F)C1(CO)CC1 | 0.0 |
| OCC1=C(F)OCC1 | 12.1 ± 0.6 |
| F[C@@H]1OCC[C@]12CO2 | 18.9 ± 0.6 |